Loss of chloromethane: 10 computed examples (gas phase, no zero-point energy; relative to separate molecules; products apart, ions in contact; closed-shell steps only)

(reaction energy; eV)
C[Si](C)(C)CCl → C=[Si](C)C.CCl: 2.30 ± 0.02
CC(C)(C)CCl → C=C(C)C.CCl: 1.10 ± 0.02
COCCCl → C=[O+][CH2-].CCl: 3.21 ± 0.02
OB(O)CCl → CCl.O=BO: 1.19 ± 0.02
CC([NH3+])CCl → CC=[NH2+].CCl: 0.56 ± 0.02
CO[C@H](Cl)[C@H](O)ON → CCl.NOC(O)C=O: 0.38 ± 0.02
CSCCl → C=S.CCl: 1.11 ± 0.01
NO.OB(O)CCl → CCl.NO.O=BO: 1.19 ± 0.02
Cl.OCCCl → C=O.CCl.Cl: 0.90 ± 0.02
COCCl → C=O.CCl: 0.51 ± 0.01